Calculated reactions, lowest barriers found (electronic energies, gas phase; products apart)

Reactant: C#C[C@H](C)[C@H](Br)N=C
Product: CC=C=CC/N=C\Br
Reaction energy: -3.8 ± 0.6 kcal/mol
Barrier: 31.9 ± 0.6 kcal/mol

Reactant: C#C[C@H](C)[C@H](Br)N=C
Product: C=N[C@]1(Br)C(=C)[C@@H]1C
Reaction energy: 5.1 ± 0.6 kcal/mol
Barrier: 77.0 ± 2.1 kcal/mol

---

Reactant: NNC1CC=C1CO
Product: C=C/C(=C/NN)CO
Reaction energy: -12.5 ± 0.6 kcal/mol
Barrier: 28.1 ± 0.6 kcal/mol

Reactant: NNC1CC=C1CO
Product: C=C/C(=C\NN)CO
Reaction energy: -9.7 ± 0.6 kcal/mol
Barrier: 37.7 ± 0.6 kcal/mol

Reactant: NNC1CC=C1CO
Product: C=C1C=CC1NN.O
Reaction energy: 14.4 ± 0.6 kcal/mol
Barrier: 81.6 ± 0.6 kcal/mol

---

Reactant: C=C(C)N(O)C(=C)C
Product: C=C(C)/N=C(\C)CO
Reaction energy: -40.9 ± 0.6 kcal/mol
Barrier: 47.7 ± 0.6 kcal/mol

Reactant: C=C(C)N(O)C(=C)C
Product: CC1=NC(C)(O)CC1
Reaction energy: -65.0 ± 0.6 kcal/mol
Barrier: 55.7 ± 0.6 kcal/mol

Reactant: C=C(C)N(O)C(=C)C
Product: C#CC.CC(C)=NO
Reaction energy: 17.2 ± 0.6 kcal/mol
Barrier: 64.7 ± 0.6 kcal/mol

Reactant: C=C(C)N(O)C(=C)C
Product: C=C1CCC(C)N1O
Reaction energy: -18.7 ± 0.6 kcal/mol
Barrier: 69.0 ± 2.1 kcal/mol

---

Reactant: CC(CC=O)C1=COCCC1
Product: C[C@H]1C[C@@H](O)[C@H]2OCCC=C12
Reaction energy: -6.2 ± 0.4 kcal/mol
Barrier: 46.4 ± 0.4 kcal/mol

Reactant: CC(CC=O)C1=COCCC1
Product: CC1=C2CCCOC2OCC1
Reaction energy: -4.5 ± 0.4 kcal/mol
Barrier: 63.8 ± 0.4 kcal/mol

Reactant: CC(CC=O)C1=COCCC1
Product: C[C@H]1CC(=O)[C@@]12CCCOC2
Reaction energy: 0.6 ± 0.5 kcal/mol
Barrier: 67.2 ± 0.4 kcal/mol

Reactant: CC(CC=O)C1=COCCC1
Product: C[C@H]1C=CO[C@@]12CCCOC2
Reaction energy: 0.9 ± 0.5 kcal/mol
Barrier: 67.9 ± 0.4 kcal/mol

Reactant: CC(CC=O)C1=COCCC1
Product: C[C@H]1CC(=O)[C@H]2OCCC[C@H]12
Reaction energy: -15.2 ± 0.5 kcal/mol
Barrier: 68.3 ± 0.4 kcal/mol

Reactant: CC(CC=O)C1=COCCC1
Product: C=C(CCC=O)C(C)CC=O
Reaction energy: 7.1 ± 0.4 kcal/mol
Barrier: 106.1 ± 0.5 kcal/mol